Easiest reactions found, calculated (electronic energies, gas phase; reactants and products apart; machine-learned potential)

Reactions of CC(=O)NC=O.NO
  CC(N)=O.O=CNO   barrier 125 ± 2 kJ/mol, reaction energy -13 ± 2 kJ/mol
  CC(=O)NC(O)NO   barrier 131 ± 2 kJ/mol, reaction energy -38 ± 2 kJ/mol  (addition)
  CC(O)(NC=O)ON   barrier 165 ± 2 kJ/mol, reaction energy -24 ± 2 kJ/mol  (addition)
  CC(N)=O.NOC=O   barrier 220 ± 2 kJ/mol, reaction energy -15 ± 2 kJ/mol


Reactions of C=CCC=O.NO
  C=CCC(O)NO   barrier 117 ± 2 kJ/mol, reaction energy -68 ± 2 kJ/mol  (addition)
  C=CCC(O)ON   barrier 140 ± 2 kJ/mol, reaction energy -69 ± 2 kJ/mol  (addition)
  CC(CC=O)NO   barrier 193 ± 2 kJ/mol, reaction energy -103 ± 2 kJ/mol  (addition)
  CC(CC=O)ON   barrier 216 ± 2 kJ/mol, reaction energy -86 ± 2 kJ/mol  (addition)
  NOCCCC=O   barrier 220 ± 2 kJ/mol, reaction energy -74 ± 2 kJ/mol  (addition)
  O=CCCCNO   barrier 232 ± 2 kJ/mol, reaction energy -90 ± 2 kJ/mol  (addition)


Reactions of NO.O=CC(F)(F)F
  ONC(O)C(F)(F)F   barrier 91 ± 2 kJ/mol, reaction energy -95 ± 2 kJ/mol  (addition)
  NOC(O)C(F)(F)F   barrier 130 ± 2 kJ/mol, reaction energy -84 ± 2 kJ/mol  (addition)
  FC(F)F.O=CNO   barrier 223 ± 2 kJ/mol, reaction energy -74 ± 2 kJ/mol
  F.NOC1OC1(F)F   barrier 245 ± 2 kJ/mol, reaction energy +56 ± 2 kJ/mol
  FC(F)F.NOC=O   barrier 272 ± 2 kJ/mol, reaction energy -75 ± 2 kJ/mol


Reactions of NO.O=Cc1ccc(F)cc1
  ONC(O)c1ccc(F)cc1   barrier 133 ± 3 kJ/mol, reaction energy -57 ± 3 kJ/mol  (addition)
  O=CC1=CCC(F)(NO)C=C1   barrier 246 ± 3 kJ/mol, reaction energy +27 ± 3 kJ/mol  (addition)
  O=C[C@@H]1C=CC(F)=C[C@H]1NO   barrier 254 ± 3 kJ/mol, reaction energy +76 ± 3 kJ/mol  (addition)
  NO[C@]1(F)C=C[C@@H](C=O)C=C1   barrier 257 ± 3 kJ/mol, reaction energy +63 ± 3 kJ/mol  (addition)
  NOC1CC(F)=CC=C1C=O   barrier 260 ± 3 kJ/mol, reaction energy +55 ± 3 kJ/mol  (addition)
  NO[C@@H]1C=C(F)C=C[C@H]1C=O   barrier 272 ± 3 kJ/mol, reaction energy +92 ± 3 kJ/mol  (addition)


Reactions of NCC=O.NO
  NCC(O)NO   barrier 124 ± 2 kJ/mol, reaction energy -72 ± 2 kJ/mol  (addition)
  NCC(O)ON   barrier 141 ± 2 kJ/mol, reaction energy -67 ± 2 kJ/mol  (addition)
  C=N.N.O=CO   barrier 236 ± 9 kJ/mol, reaction energy -150 ± 2 kJ/mol  (loss of ammonia)


Reactions of COCC=O.NO
  COCC(O)NO   barrier 112 ± 2 kJ/mol, reaction energy -75 ± 2 kJ/mol  (addition)
  COC.NOC=O   barrier 287 ± 2 kJ/mol, reaction energy -48 ± 2 kJ/mol


Reactions of NO.O=CB(O)O
  ONC(O)B(O)O   barrier 131 ± 2 kJ/mol, reaction energy -84 ± 2 kJ/mol  (addition)
  NOC(O)B(O)O   barrier 165 ± 2 kJ/mol, reaction energy -42 ± 2 kJ/mol  (addition)


Reactions of CC(=O)CC=O.c1c[nH]cn1
  C/C(=C/C=O)OC1CN=CN1   barrier 156 ± 3 kJ/mol, reaction energy +38 ± 3 kJ/mol  (addition)
  C[C@@](O)(CC=O)[C@@H]1C=NC=N1   barrier 169 ± 3 kJ/mol, reaction energy -2 ± 3 kJ/mol  (addition)
  CC(=O)CC(O)n1ccnc1   barrier 210 ± 3 kJ/mol, reaction energy -67 ± 3 kJ/mol  (addition)


Reactions of O=Cc1cccs1.c1c[nH]cn1
  O=C[C@@]12SC=C[C@@H]1[C@H]1C=N[C@@H]2N1   barrier 148 ± 4 kJ/mol, reaction energy +73 ± 4 kJ/mol  ([4+2] cycloaddition)
  C1=C[C@@H]2C(=CO[C@@H]3N=CN[C@H]23)S1   barrier 159 ± 4 kJ/mol, reaction energy +54 ± 4 kJ/mol  ([4+2] cycloaddition)
  OC(c1cccs1)n1ccnc1   barrier 189 ± 4 kJ/mol, reaction energy -32 ± 4 kJ/mol  (addition)
  O/C=C1/SC=CC1c1ncc[nH]1   barrier 195 ± 4 kJ/mol, reaction energy -11 ± 4 kJ/mol  (addition)
  O=C(c1cccs1)C1N=CCN1   barrier 213 ± 4 kJ/mol, reaction energy -3 ± 4 kJ/mol  (addition)
  O=C[C@@]1([C@H]2C=NC=N2)CC=CS1   barrier 234 ± 4 kJ/mol, reaction energy +71 ± 4 kJ/mol  (addition)
  O=Cc1cc(C2N=CCN2)cs1   barrier 258 ± 4 kJ/mol, reaction energy +13 ± 4 kJ/mol  (addition)


Reactions of CC(C)(C)C=O.c1c[nH]cn1
  CC(C)(C)[C@@H](O)[C@H]1C=NC=N1   barrier 149 ± 3 kJ/mol, reaction energy +8 ± 3 kJ/mol  (addition)
  CC(C)(C)C(O)n1ccnc1   barrier 200 ± 3 kJ/mol, reaction energy -56 ± 3 kJ/mol  (addition)
  CC(C)(C)C(=O)C1C=NCN1   barrier 215 ± 3 kJ/mol, reaction energy +4 ± 3 kJ/mol  (addition)
  CC(C)C.O=Cn1ccnc1   barrier 326 ± 3 kJ/mol, reaction energy -14 ± 3 kJ/mol


Reactions of CCC=O.c1c[nH]cn1
  CC[C@@H](O)[C@H]1C=NC=N1   barrier 150 ± 3 kJ/mol, reaction energy 0 ± 3 kJ/mol  (addition)
  CCC(O)n1ccnc1   barrier 163 ± 3 kJ/mol, reaction energy -59 ± 3 kJ/mol  (addition)
  CCC(=O)C1C=NCN1   barrier 214 ± 3 kJ/mol, reaction energy -2 ± 3 kJ/mol  (addition)
  CCC(=O)C1N=CCN1   barrier 238 ± 3 kJ/mol, reaction energy -7 ± 3 kJ/mol  (addition)


Reactions of COC(=O)C=O.c1c[nH]cn1
  COC(=O)[C@@H](O)[C@@H]1C=NC=N1   barrier 143 ± 3 kJ/mol, reaction energy -24 ± 3 kJ/mol  (addition)
  CO[C@@]1(C=O)O[C@@H]2C=N[C@H]1N2   barrier 147 ± 3 kJ/mol, reaction energy +103 ± 3 kJ/mol  ([4+2] cycloaddition)
  CO[C@@](O)(C=O)[C@@H]1C=NC=N1   barrier 160 ± 3 kJ/mol, reaction energy +49 ± 3 kJ/mol  (addition)
  COC(O)(C=O)n1ccnc1   barrier 198 ± 3 kJ/mol, reaction energy -13 ± 3 kJ/mol  (addition)
  CO.O=CC(=O)n1ccnc1   barrier 224 ± 3 kJ/mol, reaction energy +36 ± 3 kJ/mol
  COC(=O)COC1C=NC=N1   barrier 269 ± 3 kJ/mol, reaction energy +42 ± 3 kJ/mol  (addition)
  O=CC(=O)OCC1N=CCN1   barrier 300 ± 3 kJ/mol, reaction energy +16 ± 3 kJ/mol  (addition)